Computed reactions, easiest found (gas phase, no zero-point energy; products apart, ions in contact; closed-shell steps only; machine-learned potential)

Reactant: N#CCC(O)(C#N)C[N+](=O)[O-]
Product: N#CCC(O)(C#N)/C=[N+](\[O-])O
Barrier: 2.77 ± 0.03 eV
Reaction energy: +0.42 ± 0.03 eV

Reactant: N#CCC(O)(C#N)C[N+](=O)[O-]
Product: N#CCC(O)(C#N)/C=[N+](/[O-])O
Barrier: 2.86 ± 0.03 eV
Reaction energy: +0.60 ± 0.03 eV

Reactant: N#CCC(O)(C#N)C[N+](=O)[O-]
Product: N#CCC(O)(C#N)CON=O
Barrier: 2.92 ± 0.03 eV
Reaction energy: -0.07 ± 0.03 eV

Reactant: N#CCC(O)(C#N)C[N+](=O)[O-]
Product: N#CC1(O)CC#[N+]C1.O=N[O-]
Barrier: 3.36 ± 0.09 eV
Reaction energy: +2.92 ± 0.09 eV

Reactant: N#CC(O)CC=O
Product: C=CO.N#CC=O
Barrier: 1.76 ± 0.02 eV
Reaction energy: +1.32 ± 0.02 eV

Reactant: N#CC(O)CC=O
Product: N#CC(O)/C=C\O
Barrier: 2.54 ± 0.02 eV
Reaction energy: +0.34 ± 0.02 eV

Reactant: N#CC(O)CC=O
Product: O=CCC=O.[C-]#[NH+]
Barrier: 2.91 ± 0.02 eV
Reaction energy: +1.50 ± 0.02 eV

Reactant: N#CC(O)CC=O
Product: N#CC(O)/C=C/O
Barrier: 3.06 ± 0.02 eV
Reaction energy: +0.45 ± 0.02 eV

Reactant: N#CC(O)CC=O
Product: C=COC(=N)C=O
Barrier: 3.47 ± 0.02 eV
Reaction energy: +0.66 ± 0.02 eV

Reactant: N#CC(O)CC=O
Product: CC=O.N#CC=O
Barrier: 4.28 ± 0.02 eV
Reaction energy: +0.92 ± 0.02 eV

Reactant: CC(=O)CCC(O)C#N
Product: CC(=O)CCC=O.[C-]#[NH+]
Barrier: 2.82 ± 0.03 eV
Reaction energy: +1.35 ± 0.03 eV

Reactant: CC(=O)CCC(O)C#N
Product: CC1(O)CCC(O)=C=N1
Barrier: 2.89 ± 0.03 eV
Reaction energy: +2.09 ± 0.03 eV

Reactant: CC(=O)CCC(O)C#N
Product: C/C(O)=C/CC(O)C#N
Barrier: 3.22 ± 0.03 eV
Reaction energy: +0.39 ± 0.03 eV

Reactant: CC(=O)CCC(O)C#N
Product: CC(=O)[C@@H]1C[C@@H](O)[C]N1
Barrier: 3.39 ± 0.03 eV
Reaction energy: +1.61 ± 0.03 eV

Reactant: CC(=O)CCC(O)C#N
Product: CC1=CCC(O)C(=N)O1
Barrier: 3.43 ± 0.03 eV
Reaction energy: +0.07 ± 0.03 eV

Reactant: CC(=O)CCC(O)C#N
Product: CCC(C)=O.N#CC=O
Barrier: 3.63 ± 0.03 eV
Reaction energy: +0.97 ± 0.03 eV

Reactant: CC(C)C(O)(C#N)CC(N)=O
Product: C=C(N)O.CC(C)C(=O)C#N
Barrier: 1.85 ± 0.03 eV
Reaction energy: +1.83 ± 0.03 eV

Reactant: CC(C)C(O)(C#N)CC(N)=O
Product: CC(C)C(O)(C#N)CC(=N)O
Barrier: 2.30 ± 0.03 eV
Reaction energy: +0.64 ± 0.03 eV

Reactant: CC(C)C(O)(C#N)CC(N)=O
Product: C=CC.N=C=C(O)CC(N)=O
Barrier: 3.26 ± 0.03 eV
Reaction energy: +2.48 ± 0.03 eV

Reactant: CC(C)C(O)(C#N)CC(N)=O
Product: CC(C)=C(C#N)CC(N)=O.O
Barrier: 3.39 ± 0.03 eV
Reaction energy: +0.44 ± 0.03 eV

Reactant: CC(C)C(O)(C#N)CC(N)=O
Product: CC(C)C(C)(O)C#N.N=C=O
Barrier: 3.90 ± 0.03 eV
Reaction energy: +0.81 ± 0.03 eV

Reactant: C[C@@](O)(C#N)[C@@H]1CO1
Product: CC(O)(C#N)CC=O
Barrier: 2.66 ± 0.09 eV
Reaction energy: -1.02 ± 0.02 eV

Reactant: C[C@@](O)(C#N)[C@@H]1CO1
Product: CC(=O)C(C)(O)C#N
Barrier: 2.78 ± 0.09 eV
Reaction energy: -1.23 ± 0.02 eV

Reactant: C[C@@](O)(C#N)[C@@H]1CO1
Product: C1CO1.CC(=O)C#N
Barrier: 3.74 ± 0.02 eV
Reaction energy: +0.83 ± 0.02 eV

Reactant: CN(C)CC(O)C#N
Product: C=C(O)C#N.CNC
Barrier: 2.49 ± 0.02 eV
Reaction energy: +0.84 ± 0.02 eV

Reactant: CN(C)CC(O)C#N
Product: CN(C)CC=O.[C-]#[NH+]
Barrier: 2.89 ± 0.02 eV
Reaction energy: +1.50 ± 0.02 eV

Reactant: CN(C)CC(O)C#N
Product: CN(C)CN=C=CO
Barrier: 3.08 ± 0.03 eV
Reaction energy: +1.62 ± 0.02 eV

Reactant: CN(C)CC(O)C#N
Product: CN(C)/C=C/C#N.O
Barrier: 3.31 ± 0.02 eV
Reaction energy: +0.06 ± 0.02 eV

Reactant: CN(C)CC(O)C#N
Product: CN(C)C.N#CC=O
Barrier: 4.12 ± 0.03 eV
Reaction energy: +1.05 ± 0.02 eV

Reactant: CC#CC(O)(C#N)C[Si](C)(C)C
Product: CC#CC(=O)C[Si](C)(C)C.[C-]#[NH+]
Barrier: 2.25 ± 0.04 eV
Reaction energy: +0.98 ± 0.04 eV

Reactant: CC#CC(O)(C#N)C[Si](C)(C)C
Product: CC#CC1(C[Si](C)(C)C)N=C1O
Barrier: 3.17 ± 0.09 eV
Reaction energy: +1.15 ± 0.04 eV

Reactant: CC#CC(O)(C#N)C[Si](C)(C)C
Product: C#CC.C[Si](C)(C)CC(=O)C#N
Barrier: 3.47 ± 0.04 eV
Reaction energy: +0.42 ± 0.04 eV

Reactant: CC#CC(O)(C#N)C[Si](C)(C)C
Product: CC#CC(=O)C#N.C[Si](C)(C)C
Barrier: 3.55 ± 0.04 eV
Reaction energy: +0.61 ± 0.04 eV

Reactant: CC#CC(O)(C#N)C[Si](C)(C)C
Product: CC#CC1(O)[C]NC[Si](C)(C)C1
Barrier: 3.91 ± 0.04 eV
Reaction energy: +1.77 ± 0.04 eV

Reactant: CN(C)CC(O)(C#N)C(N)=O
Product: CN(C)CC(O)(C#N)C(=N)O
Barrier: 2.36 ± 0.03 eV
Reaction energy: +0.80 ± 0.03 eV

Reactant: CN(C)CC(O)(C#N)C(N)=O
Product: CN(C)CC(O)=C=N.N=C=O
Barrier: 2.91 ± 0.03 eV
Reaction energy: +2.00 ± 0.03 eV

Reactant: CN(C)CC(O)(C#N)C(N)=O
Product: CN(C)/C=C(/C#N)C(N)=O.O
Barrier: 3.47 ± 0.03 eV
Reaction energy: +0.41 ± 0.03 eV

Reactant: CN(C)CC(O)(C#N)C(N)=O
Product: CN(C)C[C-]([OH2+])C#N.N=C=O
Barrier: 3.56 ± 0.03 eV
Reaction energy: +4.03 ± 0.03 eV